Calculated barriers (electronic energies, gas phase; relative to separate molecules; closed-shell steps only; from a machine-learned potential)

{
  "reactant": "CC1=C(C)NC=CC1",
  "reactions_kcal_mol": [
    {
      "product": "C[C@H]1N=C[C@@H]2C[C@]12C",
      "barrier": 69.5,
      "error": 0.6
    },
    {
      "product": "CC1=NC[C@H]2C[C@@]12C",
      "barrier": 72.6,
      "error": 0.6
    },
    {
      "product": "C[C@H]1N=C[C@H]2C[C@]21C",
      "barrier": 72.8,
      "error": 0.6
    },
    {
      "product": "C=C=C(C)CCC=N",
      "barrier": 88.5,
      "error": 2.1
    }
  ]
}

{
  "reactant": "CC(C)CC1=NCC(=O)SN1",
  "reactions_kcal_mol": [
    {
      "product": "C=NC(=N)CC(C)C.O=C=S",
      "barrier": 43.8,
      "error": 0.8,
      "type": "retro-[4+2] cycloaddition"
    },
    {
      "product": "CC(C)C/C(=N/C=C=O)NS",
      "barrier": 60.1,
      "error": 0.8
    },
    {
      "product": "C=C1NCC(=O)SN1.C=CC",
      "barrier": 62.5,
      "error": 0.8,
      "type": "loss of propene"
    },
    {
      "product": "CC(C)/C=C1/NCC(=O)SN1",
      "barrier": 63.1,
      "error": 0.8,
      "type": "[1,3] hydrogen shift"
    },
    {
      "product": "CC(C)CC1=NC=C(O)SN1",
      "barrier": 71.7,
      "error": 0.8,
      "type": "[1,3] hydrogen shift"
    }
  ]
}

{
  "reactant": "C1=CC2(CN2)O1.C=C1C=C(C)N1",
  "reactions_kcal_mol": [
    {
      "product": "C=C1N=C(C)[C@H]1[C@@H]1C[C@@]2(CN2)O1",
      "barrier": 22.5,
      "error": 0.9,
      "type": "addition"
    },
    {
      "product": "C[C@]12C=C(C[C@@H]3O[C@@]4(CN4)[C@@H]31)N2",
      "barrier": 22.9,
      "error": 0.8,
      "type": "[4+2] cycloaddition"
    },
    {
      "product": "C[C@]12C=C(C[C@H]3O[C@@]4(CN4)[C@H]31)N2",
      "barrier": 25.8,
      "error": 0.8,
      "type": "[4+2] cycloaddition"
    },
    {
      "product": "C[C@]12C=C(C[C@H]3[C@@H]1O[C@@]31CN1)N2",
      "barrier": 27.0,
      "error": 0.8,
      "type": "[4+2] cycloaddition"
    },
    {
      "product": "C=C1N=C(C)[C@H]1[C@H]1CO[C@]12CN2",
      "barrier": 27.9,
      "error": 0.9,
      "type": "addition"
    }
  ]
}

{
  "reactant": "C/N=C(/C)c1ccc(C)cc1",
  "reactions_kcal_mol": [
    {
      "product": "C=[NH+][C-](C)c1ccc(C)cc1",
      "barrier": 71.3,
      "error": 0.8,
      "type": "[1,2] hydrogen shift"
    }
  ]
}

{
  "reactant": "CC1(C#N)C=C=CCO1",
  "reactions_kcal_mol": [
    {
      "product": "C#CC=C.CC(=O)C#N",
      "barrier": 27.9,
      "error": 0.7,
      "type": "retro-[4+2] cycloaddition"
    },
    {
      "product": "C#C/C=C(\\C)C#N.C=O",
      "barrier": 29.5,
      "error": 0.7,
      "type": "retro-[4+2] cycloaddition"
    }
  ]
}

{
  "reactant": "C[C@H]1[C@@H](O)N1N.O=C1COO1",
  "reactions_kcal_mol": [
    {
      "product": "C[C@H]1[C@@H](OC(=O)COO)N1N",
      "barrier": 32.2,
      "error": 0.8
    },
    {
      "product": "C[C@H]1[C@@H](O[C@]2(O)COO2)N1N",
      "barrier": 40.1,
      "error": 0.8,
      "type": "addition"
    }
  ]
}

{
  "reactant": "C/N=C(/CC(C)=O)c1ccco1",
  "reactions_kcal_mol": [
    {
      "product": "C=N/C(CC(C)=O)=C1\\CC=CO1",
      "barrier": 44.9,
      "error": 0.9,
      "type": "[1,5] hydrogen shift"
    },
    {
      "product": "[CH2-]/[NH+]=C(/CC(C)=O)c1ccco1",
      "barrier": 68.9,
      "error": 0.9,
      "type": "[1,2] hydrogen shift"
    }
  ]
}

{
  "reactant": "C=COOOCl.Oc1co[nH]os1",
  "reactions_kcal_mol": [
    {
      "product": "C[C@H](OOOCl)[C@@H]1ONOSC1=O",
      "barrier": 19.6,
      "error": 0.9,
      "type": "addition"
    }
  ]
}

{
  "reactant": "C=C(C)C/C(=N/C)C(F)F",
  "reactions_kcal_mol": [
    {
      "product": "C=C1CC(NC)(C(F)F)C1",
      "barrier": 49.0,
      "error": 0.7
    },
    {
      "product": "C=C(C)/C=C(/NC)C(F)F",
      "barrier": 62.7,
      "error": 0.7,
      "type": "[1,3] hydrogen shift"
    },
    {
      "product": "CC1=C[NH+](C)[C-](C(F)F)C1",
      "barrier": 65.5,
      "error": 0.7
    },
    {
      "product": "C=C(C)/C=C(\\NC)C(F)F",
      "barrier": 67.3,
      "error": 0.7,
      "type": "[1,3] hydrogen shift"
    },
    {
      "product": "C=N/C(=C/F)CC(=C)C.F",
      "barrier": 73.1,
      "error": 0.7,
      "type": "loss of hydrogen fluoride"
    }
  ]
}

{
  "reactant": "C/N=C(/C)Cc1ccccc1",
  "reactions_kcal_mol": [
    {
      "product": "C=N[C@]1(C)C[C@@]12C=CC=CC2",
      "barrier": 60.0,
      "error": 0.8
    },
    {
      "product": "CN/C(C)=C/c1ccccc1",
      "barrier": 87.2,
      "error": 0.8,
      "type": "[1,3] hydrogen shift"
    },
    {
      "product": "C/N=C(/C)CC1=C=CC=CC1",
      "barrier": 109.3,
      "error": 0.8,
      "type": "[1,5] hydrogen shift"
    }
  ]
}

{
  "reactant": "CSC(CCN)N(C)O",
  "reactions_kcal_mol": [
    {
      "product": "C/N=C(/CCN)SC.O",
      "barrier": 58.5,
      "error": 0.6,
      "type": "loss of water"
    },
    {
      "product": "C=NC(CCN)SC.O",
      "barrier": 60.4,
      "error": 0.6,
      "type": "loss of water"
    },
    {
      "product": "C/N=C(\\CCN)SC.O",
      "barrier": 64.3,
      "error": 0.6,
      "type": "loss of water"
    },
    {
      "product": "C=CC(SC)N(C)O.N",
      "barrier": 72.7,
      "error": 0.6,
      "type": "loss of ammonia"
    },
    {
      "product": "CN=O.CSCCCN",
      "barrier": 101.5,
      "error": 0.6
    }
  ]
}

{
  "reactant": "CC1(Br)C=N1",
  "reactions_kcal_mol": [
    {
      "product": "CC1=NC1Br",
      "barrier": 29.6,
      "error": 0.3,
      "type": "[1,3] shift of a group"
    },
    {
      "product": "[C-]#[N+]C(C)Br",
      "barrier": 43.8,
      "error": 0.4
    }
  ]
}